Calculated barriers (gas phase, electronic energies; relative to separate molecules; closed-shell steps only; machine-learned potential)

product, barrier (kJ/mol)

Start: CCPC(C)=O.[SiH3]C/C=C\S
CCP[C@@](C)(O)[C@H](C=S)C[SiH3]	123 ± 3  (addition)
CCP[C@@H](C)O[C@@H](C=S)C[SiH3]	165 ± 3  (addition)
CCP[C@@H](C)O[C@H](C=S)C[SiH3]	173 ± 3  (addition)

Start: C[Si](C)(C)CC(=S)OCCC#N
C[Si](C)(C)C=C=S.N#CCCO	309 ± 4
C[Si](C)(C)CC=S.N#CCC=O	356 ± 4
CC(C#N)OC(=S)C[Si](C)(C)C	413 ± 4

Start: CC(C)(C)CO.P
CC(C)(C)COP.[H][H]	280 ± 2
CC(C)(C)CP.O	309 ± 9
CC(C)(C)C.OP	378 ± 2

Start: c1ccc(CC2C[OH+]2)cc1
OCC1CC12C=C[CH+]C=C2	89 ± 2
[OH+]=CCCc1ccccc1	171 ± 9
C=[O+]CCc1ccccc1	285 ± 2

Start: C/N=C1/C=CO1.COC1OC1=S
C/N=C1\O[C@@H]2SC(=O)[C@@H](OC)[C@H]12	38 ± 4
C=N[C@@]1([C@]2(S)O[C@@H]2OC)C=CO1	161 ± 4  (addition)

Start: C=C1CCNN1.CO[Si]1(O)CC1
CO[Si]1(O)CCC[C-]2CCN[NH+]21	157 ± 4
C=C1NNC[C@@H]1[Si@@](O)(CC)OC	217 ± 4

Start: CCC[Si](C)(C)N
CC[CH-][Si](C)(C)[NH3+]	292 ± 2  ([1,3] hydrogen shift)
CCC.C[Si](C)=N	337 ± 2
C.CCC[Si](C)=N	339 ± 2  (loss of methane)
C=CC.C[SiH](C)N	355 ± 2  (loss of propene)
C.CC/C=[Si](\C)N	376 ± 2  (loss of methane)
C.C=[Si](N)CCC	379 ± 2  (loss of methane)

Start: C/N=C1\COC=CN1
CNC1=NC=COC1	185 ± 2  ([1,3] hydrogen shift)

Start: NC(=O)CO.O=[O+][O-]
NC(=O)C(O)OOO	74 ± 9  (addition)
N=C(CO)OOOO	104 ± 4  (addition)
O=C(CO)NOOO	136 ± 9  (addition)
NC1(CO)OOOO1	138 ± 4  ([3+2] cycloaddition)
NC(=O)COOOO	142 ± 9  (addition)

Start: CC(=O)CCOC(=S)Cc1ccncc1
CC(=O)CCO/C(S)=C/c1ccncc1	284 ± 4  ([1,3] hydrogen shift)
CC(=O)CC=O.S=CCc1ccncc1	296 ± 5
C/C(O)=C/COC(=S)Cc1ccncc1	315 ± 4  ([1,3] hydrogen shift)
C=C=O.CCOC(=S)Cc1ccncc1	420 ± 4  (loss of ketene)
CC(=O)C[C@@H]1OC(=S)CC2=C[C@@H]1N=CC2	436 ± 4

Start: O=CO.OCCO
OCCOC(O)O	162 ± 1  (addition)
O.O=COCCO	178 ± 1

Start: C=[O+][O-].OCc1ccc(Cl)cc1
OCC1=CC=C(Cl)[C@@H]2COO[C@H]12	10 ± 4  ([3+2] cycloaddition)
OC[C@@]12C=CC(Cl)=C[C@@H]1COO2	13 ± 4  (cycloaddition)
OC[C@@]12C=CC(Cl)=C[C@@H]1OOC2	34 ± 4  ([3+2] cycloaddition)
OCC1=C[C@@H]2OOC[C@]2(Cl)C=C1	36 ± 4  ([3+2] cycloaddition)
C=O.OC[C@@]12C=CC(Cl)=C[C@@H]1O2	61 ± 4